Computed reactions, easiest found (electronic energies, gas phase; products apart; from a machine-learned potential)

reactant: C[C@]1(F)CC[C@H](CO)ON1
product: C=C1CCC(CO)ON1.F
reaction energy: +18.0 ± 0.7 kcal/mol
barrier: 39.5 ± 0.7 kcal/mol

reactant: C[C@]1(F)CC[C@H](CO)ON1
product: CC1=NOC(CO)CC1.F
reaction energy: +5.1 ± 0.7 kcal/mol
barrier: 39.7 ± 0.7 kcal/mol

reactant: C[C@]1(F)CC[C@H](CO)ON1
product: CC(N)(F)CCC(=O)CO
reaction energy: -40.8 ± 0.7 kcal/mol
barrier: 55.9 ± 2.1 kcal/mol

reactant: C[C@]1(F)CC[C@H](CO)ON1
product: CC1(F)CCC(CO)[NH+]1[O-]
reaction energy: +8.7 ± 0.7 kcal/mol
barrier: 59.4 ± 2.1 kcal/mol

reactant: C[C@]1(F)CC[C@H](CO)ON1
product: CC(F)(C/C=C\CO)[NH2+][O-]
reaction energy: +23.8 ± 0.7 kcal/mol
barrier: 61.5 ± 0.7 kcal/mol

reactant: C[C@]1(F)CC[C@H](CO)ON1
product: CCC(CO)O/N=C(/C)F
reaction energy: +7.5 ± 0.7 kcal/mol
barrier: 110.4 ± 0.7 kcal/mol